Easiest reactions found, calculated (electronic energies, gas phase; reactants and products apart; ±0.03 eV)

reaction, barrier, reaction energy (eV)
C#Cc1ccc[nH]1.[SiH4] >> C=C=C1NC=CC1[SiH3]  1.71  -0.23
C#Cc1ccc[nH]1.[SiH4] >> C#CC1([SiH3])C=CCN1  1.88  0.24
C#Cc1ccc[nH]1.[SiH4] >> C#C[C@H]1C=C[C@H]([SiH3])N1  1.93  0.27
C#Cc1ccc[nH]1.[SiH4] >> [SiH3]C=C=C1CC=CN1  2.13  -0.31
C#Cc1ccc[nH]1.[SiH4] >> C#CC1=CC([SiH3])CN1  2.89  -0.11
CC(=O)Nc1ccc[nH]1.[SiH4] >> CC(=O)NC1([SiH3])C=CCN1  1.74  -0.01
CC(=O)Nc1ccc[nH]1.[SiH4] >> CC(=O)N[C@H]1C=C[C@H]([SiH3])N1  1.79  0.03
[SiH4].c1c[nH]c(C2CCC2)c1 >> [SiH3]C1(C2CCC2)C=CCN1  1.71  0.08
[SiH4].c1c[nH]c(C2CCC2)c1 >> [SiH3][C@H]1C=C[C@H](C2CCC2)N1  1.73  0.08
Cc1ccc[nH]1.[SiH4] >> C[C@H]1C=C[C@H]([SiH3])N1  1.73  0.08
Cc1ccc[nH]1.[SiH4] >> CC1([SiH3])C=CCN1  1.74  0.09
COCc1ccc[nH]1.[SiH4] >> COCC1([SiH3])C=CCN1  1.83  0.09
COCc1ccc[nH]1.[SiH4] >> COC[C@H]1C=C[C@H]([SiH3])N1  1.84  0.08
COCc1ccc[nH]1.[SiH4] >> CO[SiH3].Cc1ccc[nH]1  2.59  -1.60
COCc1ccc[nH]1.[SiH4] >> COC[C@H]1NC=C[C@@H]1[SiH3]  3.01  -0.16
CC#Cc1ccc[nH]1.CN(C)C >> CC#CC1C=CC=N1.CN(C)C  1.17  0.96
C=CO.c1c[nH]c(C2CC2)c1 >> O=CCC1C=C(C2CC2)NC1  1.48  -0.38
C=CO.c1c[nH]c(C2CC2)c1 >> O=CCC1(C2CC2)CC=CN1  1.58  -0.31
C=CO.c1c[nH]c(C2CC2)c1 >> O=CC[C@H]1C=CN[C@@H]1C1CC1  1.71  -0.35
C=CO.c1c[nH]c(C2CC2)c1 >> C[C@H](O)[C@@H]1C=NC(C2CC2)=C1  1.84  -0.39
C=CO.c1c[nH]c(C2CC2)c1 >> OCCC1C=CN=C1C1CC1  2.39  -0.29
C=CO.O=Cc1ccc[nH]1 >> CC(O)n1cccc1C=O  1.87  -1.09